Calculated reactions (gas phase, electronic energies)

product, barrier (eV)

Reactions of O=Cc1cc(F)n[nH]1
O=Cc1cc(F)[nH]n1	2.32 ± 0.02  ([1,5] hydrogen shift)
O=CC1C=C(F)N=N1	2.64 ± 0.02  ([1,5] hydrogen shift)

* * *

Reactions of O[C@@]12C[C@@H](C[C@@]1(F)S)S2
F.O[C@@]12C[C@@H](CC1=S)S2	1.96 ± 0.03  (loss of hydrogen fluoride)
O=C1C[C@H](S)C[C@@]1(F)S	2.05 ± 0.09
C[C@H]1C[C@@](F)(S)C(=O)S1	3.33 ± 0.03

* * *

Reactions of CC(=O)Oc1cc(F)n[nH]1
CC(=O)[NH+]1N=C(F)C=C1[O-]	2.13 ± 0.03  ([1,3] shift of a group)
CC(=O)Oc1cc(F)[nH]n1	2.21 ± 0.03  ([1,5] hydrogen shift)
CC(=O)N/N=C(/F)C=C=O	2.30 ± 0.03
CC(=O)OC1C=C(F)N=N1	2.39 ± 0.03  ([1,5] hydrogen shift)
C=C=O.O=C1CC(F)=NN1	2.64 ± 0.03  (loss of ketene)
C=C=O.Oc1cc(F)n[nH]1	2.82 ± 0.03  (loss of ketene)
C=C(O)Oc1cc(F)n[nH]1	3.33 ± 0.03  ([1,3] hydrogen shift)